Computed reactions, easiest found (gas phase, no zero-point energy; products apart; ±2 kJ/mol)

{
 "reactant": "C=C1[C@@H](Cl)[C@@]1(F)NC",
 "reactions_kj_mol": [
  {
   "product": "C=C=C/C(F)=N/C.Cl",
   "reaction_energy": -25,
   "barrier": 125,
   "type": "loss of hydrogen chloride"
  }
 ]
}